Loss of ethylene: 6 computed examples (gas phase, no zero-point energy; products apart; closed-shell steps only; machine-learned potential)

(reaction energy, barrier; kcal/mol)
- CCC(=O)C(C)(Cl)CC → C=C.CC/C(O)=C(/C)Cl: 39.8 ± 0.6, 62.8 ± 0.6
- CCCCCCC=N → C=C.CCCCC=N: 25.4 ± 0.6, 94.4 ± 2.1
- CCNPN → C=C.NPN: 20.8 ± 0.3, 77.4 ± 0.3
- C=CC(C)N(C)CCC → C=C.C=CC(C)N(C)C: 25.8 ± 0.6, 82.3 ± 0.6
- CB(N)CCO → C=C.CB(N)O: -13.6 ± 0.4, 37.0 ± 0.4
- CCC(C#CC(=O)OP)C=O → C=C.O=CC=C=CC(=O)OP: 19.1 ± 0.8, 56.5 ± 0.8